Calculated start, saddle point and product (gas phase, no zero-point energy; ±0.8 kcal/mol)

CC(=O)CC(F)c1ccncc1 → CC(=O)/C=C/c1ccncc1.F (loss of hydrogen fluoride)

Start (Å)
C 0.25 0.13 1.20
C -0.30 0.88 0.00
F -1.65 1.12 0.25
C 0.31 1.03 2.43
C -0.08 0.41 3.74
O 0.69 2.18 2.33
C -0.15 0.10 -1.27
C 1.07 0.08 -1.94
C 1.20 -0.68 -3.09
N 0.21 -1.41 -3.61
C -0.96 -1.38 -2.96
C -1.19 -0.65 -1.80
H 1.27 -0.19 0.99
H -0.35 -0.76 1.38
H 0.19 1.85 -0.08
H 0.48 -0.50 3.91
H -1.14 0.14 3.70
H 0.09 1.11 4.55
H 1.91 0.66 -1.57
H 2.14 -0.70 -3.63
H -1.75 -1.97 -3.40
H -2.16 -0.66 -1.33

Saddle point (Å), 57 kcal/mol above the start
C -0.34 0.19 1.25
C -0.10 0.83 0.01
F -1.91 1.35 -0.09
C 0.10 0.91 2.48
C 0.06 0.13 3.76
O 0.46 2.07 2.44
C 0.07 0.11 -1.25
C 1.17 0.42 -2.05
C 1.39 -0.33 -3.20
N 0.59 -1.32 -3.60
C -0.47 -1.60 -2.83
C -0.77 -0.93 -1.66
H -0.37 -0.89 1.27
H -1.52 0.68 0.90
H 0.28 1.84 0.06
H 0.68 -0.76 3.68
H -0.96 -0.20 3.96
H 0.41 0.75 4.58
H 1.84 1.22 -1.78
H 2.24 -0.12 -3.83
H -1.12 -2.39 -3.19
H -1.65 -1.18 -1.09

Product (Å), 6 kcal/mol from the start
C -0.01 0.16 1.26
C 0.52 0.67 0.14
F -2.83 0.87 0.23
C 0.07 0.93 2.54
C -0.47 0.22 3.76
O 0.53 2.05 2.59
C 0.51 0.01 -1.17
C 1.40 0.43 -2.16
C 1.41 -0.21 -3.39
N 0.59 -1.22 -3.70
C -0.27 -1.61 -2.76
C -0.35 -1.03 -1.50
H -0.47 -0.82 1.28
H -1.92 1.01 0.32
H 1.00 1.64 0.20
H 0.14 -0.66 3.96
H -1.49 -0.12 3.58
H -0.44 0.89 4.62
H 2.09 1.25 -1.97
H 2.10 0.10 -4.16
H -0.94 -2.41 -3.03
H -1.10 -1.39 -0.80

Changing bonds at start, saddle and product (Å; atoms numbered as listed): C1–H14 1.09, 1.33, 2.29; C2–F3 1.39, 1.88, 3.35; F3–H14 2.55, 1.26, 0.92


C=C/C=N\OC(=O)CCC → CCCC(=O)C/C=C\N=O ([1,5] shift of a group)

Start (Å)
C -1.11 0.59 -0.73
C -0.02 1.15 0.14
O 0.99 1.68 -0.25
O -0.33 0.99 1.45
N 0.57 1.67 2.33
C 1.56 0.93 2.67
C -0.56 -0.07 -1.99
C -1.67 -0.60 -2.88
C 1.94 -0.43 2.26
C 1.11 -1.45 2.02
H -1.77 1.42 -1.00
H -1.71 -0.11 -0.14
H 2.23 1.45 3.35
H 0.11 -0.88 -1.70
H 0.05 0.66 -2.52
H -1.27 -1.07 -3.77
H -2.34 0.20 -3.19
H -2.27 -1.34 -2.35
H 3.01 -0.59 2.22
H 1.51 -2.42 1.77
H 0.04 -1.34 2.09

Saddle point (Å), 48 kcal/mol above the start
C -0.83 0.17 -0.63
C 0.38 0.73 0.08
O 1.24 1.39 -0.42
O -0.45 1.60 1.46
N 0.26 2.06 2.44
C 1.29 1.33 2.86
C -0.43 -0.58 -1.89
C -1.66 -1.08 -2.64
C 1.74 0.16 2.22
C 0.93 -0.58 1.36
H -1.44 1.05 -0.88
H -1.41 -0.45 0.04
H 1.88 1.81 3.63
H 0.22 -1.41 -1.64
H 0.15 0.09 -2.53
H -1.37 -1.59 -3.56
H -2.32 -0.26 -2.90
H -2.22 -1.79 -2.03
H 2.80 -0.07 2.30
H 1.38 -1.42 0.85
H -0.10 -0.70 1.65

Product (Å), 19 kcal/mol from the start
C -0.53 -0.56 -0.66
C 0.69 -0.20 0.15
O 1.72 0.20 -0.34
O -0.59 2.08 1.46
N 0.04 2.52 2.42
C 1.23 1.80 2.73
C -0.29 -0.52 -2.16
C -1.56 -0.85 -2.94
C 1.46 0.51 2.43
C 0.55 -0.39 1.66
H -1.32 0.14 -0.36
H -0.87 -1.55 -0.34
H 1.91 2.37 3.34
H 0.50 -1.22 -2.42
H 0.08 0.47 -2.43
H -1.38 -0.84 -4.01
H -2.35 -0.12 -2.73
H -1.94 -1.83 -2.67
H 2.39 0.09 2.80
H 0.80 -1.44 1.87
H -0.49 -0.24 1.94

Changing bonds at start, saddle and product (Å; atoms numbered as listed): C2–O4 1.36, 1.83, 2.92; C2–C10 3.41, 1.91, 1.53